Calculated reactions, lowest barriers found (electronic energies, gas phase; products apart)

CNO/C(=N/CO)C(Cl)Br

| product | barrier (eV) | reaction energy (eV) |
|---|---|---|
| C=N.O=C(NCO)C(Cl)Br | 1.43 ± 0.03 | -1.63 ± 0.03 |
| CNOC(=C\Br)/N=C/O.Cl | 2.32 ± 0.03 | 0.31 ± 0.03 |
| C=N.OC/N=C(/O)C(Cl)Br | 2.40 ± 0.03 | -0.86 ± 0.03 |
| CNOC(=C/Br)/N=C/O.Cl | 2.63 ± 0.09 | 0.26 ± 0.03 |